Calculated reactions, lowest barriers found (gas phase, electronic energies; relative to separate molecules; products apart, ions in contact; closed-shell steps only; machine-learned potential)

Start: N[C@@H]1C=CC(=O)[C@@H]1S
→ N[C@@H]1C=C[C@]2(O)S[C@H]12: activation energy 30.2 ± 0.6 kcal/mol; reaction energy 13.2 ± 0.6 kcal/mol
→ N=C/C=C\C(O)=C\S: activation energy 47.5 ± 0.6 kcal/mol; reaction energy 14.1 ± 0.6 kcal/mol
→ N[C@@H]1C[C@@H]2S[C@H]1C2=O: activation energy 56.8 ± 2.1 kcal/mol; reaction energy 7.9 ± 0.6 kcal/mol
→ N[C@@H]1[C@H]2CC(=O)[C@@H]1S2: activation energy 60.8 ± 2.2 kcal/mol; reaction energy 9.2 ± 0.6 kcal/mol
→ O=C1C[C@H]2N[C@H]2[C@H]1S: activation energy 67.8 ± 0.6 kcal/mol; reaction energy 13.8 ± 0.6 kcal/mol
→ NC/C=C\C(=O)C=S: activation energy 73.5 ± 0.6 kcal/mol; reaction energy 24.3 ± 0.6 kcal/mol
→ NC1C=CC(O)=C1S: activation energy 76.6 ± 0.6 kcal/mol; reaction energy 8.0 ± 0.6 kcal/mol  ([1,3] hydrogen shift)
Start: CC1(N=C=S)CON1
→ CC1=NOC1.N=C=S: activation energy 34.2 ± 0.6 kcal/mol; reaction energy 8.6 ± 0.6 kcal/mol
→ C=O.CC(=N)N=C=S: activation energy 55.6 ± 2.1 kcal/mol; reaction energy -32.8 ± 0.6 kcal/mol  (retro-[2+2] cycloaddition)
Start: C[C@@]1(O)SCO[C@H]1O
→ CC(O)(C=O)SCO: activation energy 45.0 ± 0.6 kcal/mol; reaction energy 9.4 ± 0.6 kcal/mol
→ CC(=O)C(O)OCS: activation energy 45.1 ± 0.6 kcal/mol; reaction energy 5.8 ± 0.6 kcal/mol
→ C=C(O)C(O)OCS: activation energy 62.9 ± 0.6 kcal/mol; reaction energy 20.1 ± 0.6 kcal/mol
→ C=C1SCOC1O.O: activation energy 71.7 ± 0.6 kcal/mol; reaction energy 17.4 ± 0.6 kcal/mol  (loss of water)
→ CC1=C(O)OCS1.O: activation energy 80.2 ± 0.6 kcal/mol; reaction energy 18.5 ± 0.6 kcal/mol  (loss of water)
→ CC(O)SCOC=O: activation energy 84.6 ± 0.6 kcal/mol; reaction energy -0.1 ± 0.6 kcal/mol
→ CC1(O)SCOC1=O.[H][H]: activation energy 91.3 ± 0.6 kcal/mol; reaction energy 16.8 ± 0.6 kcal/mol  (loss of hydrogen)
→ CC(=O)SCOCO: activation energy 93.5 ± 0.6 kcal/mol; reaction energy 3.8 ± 0.6 kcal/mol
Start: C[C@@H]1N[C@]2(C)[C@H]1[C@H]2C
→ C/C=C/C(C)C(C)=N: activation energy 33.4 ± 2.1 kcal/mol; reaction energy -23.0 ± 0.6 kcal/mol
→ CC1=C(C)NC(C)C1: activation energy 46.2 ± 2.1 kcal/mol; reaction energy -33.8 ± 0.6 kcal/mol
→ CC1=C(C)C1C(C)N: activation energy 68.5 ± 2.1 kcal/mol; reaction energy 10.7 ± 0.6 kcal/mol
→ C=C[C@@]1(C)C[C@H](C)N1: activation energy 81.4 ± 0.6 kcal/mol; reaction energy -7.9 ± 0.6 kcal/mol
→ CC[C@@H]1C(C)=N[C@H]1C: activation energy 89.4 ± 0.6 kcal/mol; reaction energy -17.3 ± 0.6 kcal/mol
Start: CCOCN(C)CC=O
→ C=CO.CCO/C=N/C: activation energy 61.3 ± 0.7 kcal/mol; reaction energy 9.4 ± 0.6 kcal/mol
→ CCO.[CH]N(C)CC=O: activation energy 63.2 ± 0.6 kcal/mol; reaction energy 49.6 ± 0.7 kcal/mol  (loss of ethanol)
→ C=CO.C=NCOCC: activation energy 67.9 ± 0.7 kcal/mol; reaction energy 22.2 ± 0.6 kcal/mol
→ CCOCN(C)/C=C/O: activation energy 70.1 ± 0.6 kcal/mol; reaction energy 8.5 ± 0.6 kcal/mol  ([1,3] hydrogen shift)
→ C=C.CN(CO)CC=O: activation energy 74.0 ± 0.6 kcal/mol; reaction energy 17.7 ± 0.6 kcal/mol  (loss of ethylene)
Start: C[BH-](C)N(C#[NH+])CCCO
→ CB(C)N(C=N)CCCO: activation energy 15.7 ± 0.7 kcal/mol; reaction energy -42.6 ± 0.7 kcal/mol  ([1,3] hydrogen shift)
→ C=CCO.C[BH-](C)N=C=[NH2+]: activation energy 54.0 ± 0.7 kcal/mol; reaction energy 20.0 ± 0.7 kcal/mol
→ C=CCN(C#[NH+])[BH-](C)C.O: activation energy 74.4 ± 0.7 kcal/mol; reaction energy 15.5 ± 0.7 kcal/mol  (loss of water)
→ CBN=C=N.CCCCO: activation energy 85.1 ± 0.7 kcal/mol; reaction energy -15.2 ± 0.7 kcal/mol
→ C=[N+](C#N)[BH-](C)C.CCO: activation energy 88.2 ± 0.7 kcal/mol; reaction energy 23.0 ± 0.7 kcal/mol  (loss of ethanol)
→ C[BH-](C)N(C#[NH+])CCC=O.[H][H]: activation energy 95.6 ± 0.7 kcal/mol; reaction energy 23.6 ± 0.7 kcal/mol  (loss of hydrogen)
Start: CC1=C=CP2OC2C1
→ C=CO/P=C\C#CC: activation energy 33.0 ± 0.6 kcal/mol; reaction energy -2.2 ± 0.6 kcal/mol
→ C[C@@H]1C2=CP3O[C@H]3[C@H]21: activation energy 65.1 ± 0.6 kcal/mol; reaction energy 11.1 ± 0.6 kcal/mol
Start: FCN1C=C=NOCO1
→ N#C/C=[N+](/CF)OC[O-]: activation energy 5.1 ± 0.7 kcal/mol; reaction energy -3.8 ± 2.1 kcal/mol  (ring opening)
→ N#C/C=N/CF.O=CO: activation energy 23.7 ± 2.1 kcal/mol; reaction energy -114.8 ± 0.7 kcal/mol  (loss of formic acid)
→ C=O.[O-][N+]#C/C=N/CF: activation energy 24.8 ± 0.6 kcal/mol; reaction energy -40.2 ± 0.7 kcal/mol  (retro-[5+2] cycloaddition)
Start: C[C@@H]1C[C@@](C)(OC=S)N1
→ CC1=[NH+]C(C)C1.O=C[S-]: activation energy 9.9 ± 0.6 kcal/mol; reaction energy 9.0 ± 0.6 kcal/mol  (dissociation)
→ CC1=CC(C)N1.O=CS: activation energy 26.4 ± 0.6 kcal/mol; reaction energy 22.2 ± 0.6 kcal/mol
→ C=CC.CC(=N)OC=S: activation energy 67.5 ± 2.1 kcal/mol; reaction energy 12.8 ± 0.6 kcal/mol  (retro-[2+2] cycloaddition)
→ C=C(CC(C)N)OC=S: activation energy 71.2 ± 0.7 kcal/mol; reaction energy 0.3 ± 0.6 kcal/mol
→ C=C(C)OC=S.CC=N: activation energy 80.0 ± 0.6 kcal/mol; reaction energy 19.2 ± 0.6 kcal/mol  (retro-[2+2] cycloaddition)
Start: OC(S)C1=NN=C(F)OC1
→ FC1=NN=C(C=S)CO1.O: activation energy 36.2 ± 0.7 kcal/mol; reaction energy 11.0 ± 0.7 kcal/mol  (loss of water)
→ C=C(/N=N\C(=O)F)C(O)S: activation energy 40.8 ± 0.8 kcal/mol; reaction energy 13.6 ± 0.7 kcal/mol  (ring opening)
→ O=CC1=NN=C(F)OC1.S: activation energy 53.3 ± 0.7 kcal/mol; reaction energy 14.0 ± 0.7 kcal/mol  (loss of hydrogen sulfide)
→ O/C=C1/COC(F)(S)N=N1: activation energy 54.6 ± 2.1 kcal/mol; reaction energy 8.9 ± 0.7 kcal/mol  ([1,5] shift of a group)
→ O[C@@H](S)C1=CO[C@H](F)N=N1: activation energy 60.2 ± 0.7 kcal/mol; reaction energy 9.3 ± 0.7 kcal/mol  ([1,5] hydrogen shift)
Start: CC#C[C@@](C)(OC)[C@H]1SC1=O
→ CC#CC(C)(C=S)OC.[C-]#[O+]: activation energy 28.1 ± 0.8 kcal/mol; reaction energy 4.5 ± 0.8 kcal/mol  (retro-[2+1] cycloaddition)
→ CC#CC(C)(OC)C(S)=C=O: activation energy 47.0 ± 0.8 kcal/mol; reaction energy 2.8 ± 0.8 kcal/mol
→ C=O.CC=C=C(C)C1SC1=O: activation energy 48.0 ± 0.8 kcal/mol; reaction energy 9.3 ± 0.8 kcal/mol  (loss of formaldehyde)
Start: C[C@@H]1S[C@]1(F)S.N=C1CCN1N
→ C/C([S-])=C(/F)S.NC1=[N+](N)CC1: activation energy 37.5 ± 2.2 kcal/mol; reaction energy -4.0 ± 0.8 kcal/mol
→ CCN(N)C#N.C[C@@H]1S[C@]1(F)S: activation energy 55.6 ± 0.8 kcal/mol; reaction energy -3.8 ± 0.8 kcal/mol